Calculated start, saddle point and product (gas phase, no zero-point energy; machine-learned potential, ±3 kJ/mol)

N[C@@H](CO)C[C@H](F)CF → F.NC(/C=C/CF)CO (loss of hydrogen fluoride)

Start (Å)
N 0.154 0.060 1.947
C -0.747 0.070 0.804
C -1.738 1.232 0.808
O -1.095 2.498 0.832
C 0.058 0.042 -0.488
C 1.121 -1.038 -0.525
F 2.323 -0.535 -0.036
C 1.427 -1.512 -1.929
F 0.309 -2.155 -2.437
H 0.705 0.911 1.949
H -0.378 0.061 2.809
H -1.339 -0.851 0.847
H -2.419 1.154 -0.046
H -2.337 1.186 1.717
H -0.820 2.718 -0.059
H 0.574 0.994 -0.641
H -0.624 -0.106 -1.328
H 0.841 -1.884 0.103
H 1.663 -0.670 -2.580
H 2.257 -2.215 -1.921

Saddle point (Å), 247 kJ/mol above the start
N -0.153 -0.299 1.913
C -1.004 -0.018 0.765
C -1.639 1.371 0.803
O -0.674 2.392 0.976
C -0.211 -0.187 -0.518
C 0.919 -1.004 -0.586
F 2.162 0.507 -0.610
C 1.440 -1.517 -1.893
F 0.692 -2.650 -2.194
H 0.445 0.504 2.080
H -0.719 -0.418 2.742
H -1.816 -0.752 0.763
H -2.238 1.539 -0.097
H -2.300 1.442 1.666
H -0.149 2.468 0.176
H 0.825 0.584 -0.536
H -0.742 -0.016 -1.449
H 1.318 -1.408 0.333
H 1.294 -0.783 -2.681
H 2.485 -1.797 -1.827

Product (Å), +26 kJ/mol from the start
N -0.385 -0.573 1.950
C -1.091 -0.049 0.791
C -1.314 1.469 0.873
O -0.126 2.159 1.210
C -0.408 -0.435 -0.493
C 0.685 -1.198 -0.593
F 1.620 1.716 -1.059
C 1.276 -1.600 -1.903
F 1.190 -2.981 -2.039
H 0.315 0.105 2.230
H -1.023 -0.665 2.729
H -2.082 -0.513 0.753
H -1.743 1.844 -0.061
H -2.021 1.674 1.675
H 0.401 2.302 0.418
H 1.313 0.858 -0.858
H -0.881 -0.072 -1.403
H 1.139 -1.593 0.308
H 0.742 -1.147 -2.737
H 2.334 -1.341 -1.968

Bond lengths, start to saddle to product (Å; atoms in order): C5-H16 1.09, 1.29, 2.18; C6-F7 1.39, 1.96, 3.10; F7-H16 2.40, 1.34, 0.93


CB/C=C1/CN=C[SiH]1C → C/[BH-]=C\[C@@H]1C=[N+]=C[Si@H]1C ([1,2] hydrogen shift)

Start (Å)
C -2.613 -0.002 0.641
B -1.721 1.111 1.280
C -0.330 1.564 0.777
C 0.490 0.879 -0.050
C 1.869 1.421 -0.402
N 2.653 0.543 -1.272
C 2.073 -0.553 -1.603
Si 0.345 -0.786 -0.899
C 0.190 -2.266 0.222
H -2.255 -0.455 -0.281
H -2.798 -0.795 1.373
H -3.598 0.427 0.441
H -2.164 1.672 2.239
H 0.063 2.503 1.171
H 2.457 1.600 0.499
H 1.776 2.386 -0.907
H 2.640 -1.220 -2.250
H -0.674 -0.837 -1.969
H -0.788 -2.299 0.699
H 0.951 -2.231 1.001
H 0.323 -3.188 -0.344

Saddle point (Å), 238 kJ/mol above the start
C -2.520 -0.107 0.869
B -1.810 1.273 1.129
C -0.433 1.694 0.661
C 0.525 0.919 -0.070
C 1.805 1.449 -0.574
N 2.565 0.702 -1.435
C 2.015 -0.432 -1.801
Si 0.367 -0.752 -0.956
C 0.414 -2.254 0.143
H -2.059 -0.772 0.140
H -2.589 -0.654 1.815
H -3.552 0.058 0.554
H -2.431 2.089 1.750
H -0.090 2.695 0.920
H 1.367 0.704 0.738
H 2.203 2.395 -0.228
H 2.584 -1.044 -2.492
H -0.767 -0.786 -1.895
H -0.474 -2.324 0.767
H 1.290 -2.217 0.791
H 0.481 -3.161 -0.460

Product (Å), +142 kJ/mol from the start
C -1.122 -0.448 2.407
B -1.517 0.780 1.505
C -0.627 1.372 0.434
C 0.677 0.892 0.126
C 1.708 1.557 -0.654
N 2.584 0.792 -1.340
C 2.087 -0.381 -1.674
Si 0.240 -0.271 -1.413
C -0.754 -1.793 -1.062
H -0.149 -0.900 2.208
H -1.128 -0.140 3.456
H -1.880 -1.233 2.334
H -2.609 1.252 1.655
H -0.993 2.163 -0.217
H 1.083 0.110 0.773
H 1.733 2.632 -0.776
H 2.766 -1.177 -1.959
H -0.346 0.606 -2.440
H -1.817 -1.569 -1.018
H -0.455 -2.246 -0.118
H -0.591 -2.524 -1.858

Bond lengths, start to saddle to product (Å; atoms in order): C5-H15 1.09, 1.57, 2.13; C4-H15 2.17, 1.19, 1.09